Isomers by computed energy, kJ/mol (gas phase, electronic energies; best shapes found; from a machine-learned potential)

isomer,energy
CO[C@]1(S)NCO[C@@H]1F,0
COC(=S)C(F)OCN,8 ± 3
C=N[C@@](S)(OC)[C@H](O)F,31 ± 3
CO[C@]1([S-])[NH2+]CO[C@@H]1F,81 ± 3

isomer,energy
NC/C=C1/CC(=O)N1,0
NC/C=C(\N)C=C=O,47 ± 2
N=C1CC(=O)C1CN,49 ± 2
N/C=C\C1(N)C=C1O,210 ± 2

isomer,energy
C=CCC(=O)CC(=C)C,0
C=CCC1(O)CC(=C)C1,69 ± 2
OC12C=C(CCCC1)C2,89 ± 2

isomer,energy
C[C@H]1C[C@H](C)P1Cl,0
CCC/C(C)=P/Cl,7 ± 2
C[C@H]1C[C@@H](Cl)P1C,71 ± 2
C[C@H]1C[C@](C)(Cl)P1,80 ± 2
C[C@H]1CP1[C@H](C)Cl,84 ± 2

isomer,energy
C/C(O)=C/N=C=S,0
CC(=O)C(=S)C=N,60 ± 2
CC(=O)C1NC1=S,111 ± 2
CC(=O)C1N=C1S,125 ± 2
C=C(O)C1NC1=S,163 ± 2
C/C(O)=C1\NC1=S,199 ± 2

isomer,energy
C=CC1CSN(O)C1=O,0
C=CC1=C(O)N(O)SC1,38 ± 3
ON1SCC2=CCOC21,42 ± 3
C=CC(CS)C(=O)N=O,89 ± 9

isomer,energy
C/N=C/NC(Cl)C=O,0
N=CC(O)/C=N\CCl,56 ± 2
C=N[C@H]1N[C@@H](Cl)[C@@H]1O,78 ± 2

isomer,energy
CCC(C=N)OC,0
CC/C(=C\N)OC,5 ± 2
CO[C@H]1CC[C@H]1N,32 ± 2

isomer,energy
C/C=C1/P[C@@H]2[C@H](C)[C@H]12,0
CC=C=CC(C)C=P,42 ± 2
C=CC(P)C=C=CC,52 ± 2
CC#C[C@H]1[C@@H](C)[C@H]1P,57 ± 2
C=C=C=CC(P)CC,78 ± 2

isomer,energy
FC1(F)N=CCO1,0
O=C(F)/N=C\CF,27 ± 2
O/C(F)=N\C=C\F,79 ± 2